Computed reactions, easiest found (electronic energies, gas phase; products apart; closed-shell steps only; ±0.03 eV)

{"reactant": "CC/C(Br)=C\\[C@@H](N)C[C@@H](C)S", "reactions_ev": [{"product": "C=C(C)S.CCC(Br)/C=C/N", "barrier": 2.54, "reaction_energy": 0.73}, {"product": "C/C=C/C(N)/C=C(/Br)CC.S", "barrier": 3.07, "reaction_energy": 0.94, "type": "loss of hydrogen sulfide"}, {"product": "CC[C@@H](Br)[C@@H]1N[C@H]1C[C@@H](C)S", "barrier": 3.26, "reaction_energy": 0.34}, {"product": "C.C=C(Br)/C=C(/N)CC(C)S", "barrier": 3.6, "reaction_energy": 0.62, "type": "loss of methane"}, {"product": "CC/C(Br)=C\\C(C)N.CC=S", "barrier": 3.96, "reaction_energy": 0.96}, {"product": "CC[C@H](Br)[C@H]1C[C@@H](S)C[C@@H]1N", "barrier": 4.24, "reaction_energy": -0.72}]}